Calculated reaction energies (electronic energies, gas phase; relative to separate molecules; closed-shell steps only; ±3 kJ/mol)

# C=C1CNC1(CC)CF

| product | reaction energy (kJ/mol) |
|---|---|
| C=C(F)CNC(=C)CC | -41 |
| CC[C@]1(CF)N2C[C@@]21C | 73 |


# C=COC.O=C(F)CC1CC1

| product | reaction energy (kJ/mol) |
|---|---|
| COC(C)O/C(F)=C/C1CC1 | 17 |
| CO[C@H]1C[C@H]2C[C@H]2C[C@@]1(O)F | -101 |